Computed reactant, transition state and product (gas phase, no zero-point energy; from a machine-learned potential, ±3 kJ/mol)

CO[C@]1(Cl)CO[C@@H]2C[C@@H]21 → COC1(Cl)COC=C1C

Reactant (Å):
C 0.815 -1.772 -1.475
O 0.067 -1.594 -0.281
C 0.398 -0.479 0.453
Cl 2.076 -0.648 1.151
C -0.615 -0.341 1.596
O -0.704 1.040 1.897
C -0.377 1.745 0.729
C -1.048 1.357 -0.552
C 0.351 0.862 -0.235
H 1.869 -1.925 -1.247
H 0.701 -0.910 -2.133
H 0.409 -2.654 -1.957
H -0.315 -0.877 2.489
H -1.570 -0.730 1.235
H -0.096 2.765 0.927
H -1.860 0.646 -0.524
H -1.127 2.116 -1.315
H 1.202 1.199 -0.803

Transition state (Å), 305 kJ/mol above it:
C 0.421 -1.842 -1.422
O -0.181 -1.520 -0.173
C 0.259 -0.416 0.516
Cl 2.076 -0.442 0.713
C -0.403 -0.474 1.894
O -0.676 0.867 2.285
C -0.702 1.612 1.143
C -0.368 1.293 -1.434
C -0.149 0.978 0.013
H 1.487 -2.020 -1.296
H 0.251 -1.062 -2.158
H -0.066 -2.756 -1.745
H 0.225 -0.942 2.643
H -1.342 -1.018 1.781
H -1.011 2.636 1.251
H -0.795 2.271 -1.632
H 0.412 0.980 -2.114
H 0.738 1.651 -0.308

Product (Å), at -50 kJ/mol:
C 0.270 -1.704 -1.463
O -0.149 -1.611 -0.109
C 0.250 -0.491 0.597
Cl 2.085 -0.518 0.765
C -0.407 -0.568 1.984
O -1.140 0.651 2.170
C -0.939 1.397 1.055
C 0.275 1.542 -1.151
C -0.172 0.863 0.101
H 1.349 -1.579 -1.544
H -0.236 -0.965 -2.081
H -0.008 -2.699 -1.793
H 0.321 -0.659 2.783
H -1.102 -1.404 1.997
H -1.418 2.363 1.066
H 0.063 2.607 -1.091
H -0.218 1.155 -2.042
H 1.350 1.420 -1.285

Bond lengths, start to saddle to product (Å; atoms in order): C7–C8 1.50, 2.62, 2.52; C9–H18 1.08, 1.16, 2.13; C8–H18 2.27, 1.62, 1.09